Addition: 10 computed examples (gas phase, no zero-point energy; relative to separate molecules; closed-shell steps only)

(reaction energy, barrier; eV)
N#CCF.c1c[nH]cn1 → N#C[C@H](F)[C@@H]1C=NCN1: 0.14 ± 0.03, 2.64 ± 0.03
CC(=O)OC(=O)CS(C)(=O)=O.c1c[nH]cn1 → CC(=O)OC(=O)[C@H]([C@@H]1CN=CN1)S(C)(=O)=O: -0.10 ± 0.05, 1.83 ± 0.05
C=CCF.Cl → FCCCCl: -0.89 ± 0.02, 1.85 ± 0.02
CCCC(=O)OC(C)=O.P → CCCC(OP)OC(C)=O: -0.56 ± 0.03, 2.88 ± 0.03
C=COC.CC(C)(C)CF → COCCC(F)C(C)(C)C: -0.93 ± 0.03, 4.40 ± 0.03
C1=CCC=C1.NCCF → FCCNC1CC=CC1: -0.54 ± 0.03, 2.21 ± 0.03
C=P.CC(=O)OC(=O)CC1CC1 → C=PC(O)(CC1CC1)OC(C)=O: -0.49 ± 0.04, 1.96 ± 0.04
C=CC=C.O=CCF → C=CCCO/C=C/F: -0.11 ± 0.03, 1.92 ± 0.03
C=COC.NC(=O)CF → COC(C)NC(=O)CF: -0.98 ± 0.03, 2.26 ± 0.03
N#CCCF.P → N=C(P)CCF: -0.24 ± 0.02, 2.32 ± 0.02